Easiest reactions found, calculated (gas phase, electronic energies; products apart; machine-learned potential, ±0.6 kcal/mol)

From CCNC(C=N)OC
- C=O.CCN/C=C/N: ΔE 16.0 kcal/mol   barrier 46.8 kcal/mol  (loss of formaldehyde)
- CC/N=C\C=N.CO: ΔE 16.4 kcal/mol   barrier 57.4 kcal/mol  (loss of methanol)
- CCN1[C@H](N)[C@H]1OC: ΔE 14.4 kcal/mol   barrier 61.5 kcal/mol
- CC/N=C/C=N.CO: ΔE 13.9 kcal/mol   barrier 61.9 kcal/mol  (loss of methanol)
- CCN/C(=C\N)OC: ΔE -1.3 kcal/mol   barrier 72.1 kcal/mol  ([1,3] hydrogen shift)
- C=C.COC(N)C=N: ΔE 19.4 kcal/mol   barrier 77.3 kcal/mol  (loss of ethylene)
- CCOC.N=CC=N: ΔE 17.0 kcal/mol   barrier 90.2 kcal/mol
- CO[C@H]1NCC[C@H]1N: ΔE -13.8 kcal/mol   barrier 92.1 kcal/mol
- C.CCNC(=O)C=N: ΔE -21.3 kcal/mol   barrier 96.5 kcal/mol  (loss of methane)